Easiest reactions found, calculated (gas phase, no zero-point energy; products apart; closed-shell steps only; from a machine-learned potential)

product, reaction energy, barrier (kJ/mol)

COCCC(=S)C(C)=O
COC/C=C(/S)C(C)=O	17 ± 3	254 ± 3  ([1,3] hydrogen shift)
C=C(O)C(=S)CCOC	51 ± 3	292 ± 3  ([1,3] hydrogen shift)
C.CC(=O)C(=S)CC=O	-1 ± 3	376 ± 9  (loss of methane)

COC(=O)CC([SiH3])=S
COC(=O)CC1[SiH2]S1	-78 ± 2	198 ± 2
COC1CC(=S)[SiH2]O1	-75 ± 2	208 ± 2
COC(=O)/C=C(\[SiH3])S	-23 ± 2	214 ± 2  ([1,3] hydrogen shift)
COC(=O)CC(=[SiH2])S	81 ± 2	231 ± 9  ([1,3] hydrogen shift)
COC1C=C([SiH3])SO1	103 ± 2	335 ± 9

C=CCCC(=S)c1cccs1
C1=C[C@@H]2C[C@@H]3CCC(=C2S1)S3	60 ± 3	171 ± 3
C1=C[C@@H]2C(=C3CC[C@@H]2CS3)S1	111 ± 3	198 ± 3
C1=C[C@@H]2C(=C3CC[C@H]2CS3)S1	134 ± 3	206 ± 3
C=C1CC/C(=C2/CC=CS2)S1	3 ± 3	302 ± 3
C=CC/C=C1\SC12C=CCS2	129 ± 3	395 ± 3
C=C=CC(=S)C(=S)CCC=C	213 ± 3	485 ± 3

C#CCCC(=S)S(C)(=O)=O
CS1(=O)=C2CCC(=CS2)O1	175 ± 3	230 ± 3
C#CCCC1(S)OS1(=C)=O	246 ± 3	260 ± 3
CS1(=O)=C2CCC(=CO1)S2	228 ± 3	267 ± 3
C#CCCC(=S)S(=C)(=O)O	182 ± 3	270 ± 3  ([1,3] hydrogen shift)
C#CC/C=C(\S)S(C)(=O)=O	-4 ± 3	277 ± 3  ([1,3] hydrogen shift)
CS1(=O)=C2CC[C-]3C(O1)[S+]23	276 ± 3	286 ± 3
C=C1CC1C(=S)S(C)(=O)=O	10 ± 3	289 ± 3